Isomers by computed energy, kJ/mol (electronic energies, gas phase; best shapes found; ±2 kJ/mol)

isomer,energy
NC(S)COC(F)(F)F,0
[NH3+]C([S-])COC(F)(F)F,80
[NH3+]C(S)[CH-]OC(F)(F)F,256

isomer,energy
C/C(=N/C#N)N(C)N,0
C/N=C(\C)N=C=NN,85
C/N=C(C)/N=C/N=N,97
CN/C(C)=N\[C]N=N,140